Computed reactions, easiest found (electronic energies, gas phase; products apart; machine-learned potential, ±0.6 kcal/mol)

reaction, barrier, reaction energy (kcal/mol)
CC(O)N(C)C(=O)ON>>C/N=C(/O)ON.CC=O  32.6  39.2
CC(O)N(C)C(=O)ON>>C/N=C(\O)ON.CC=O  49.9  32.7
CC(O)N(C)C(=O)ON>>CC=O.CNC(=O)ON  54.6  13.0
CC(O)N(C)C(=O)ON>>C[C@@H]1O[C@@](O)(ON)N1C  60.9  28.2
CC(O)N(C)C(=O)ON>>C=CN(C)C(=O)ON.O  67.0  15.4
CC(O)=C=C=C1NCNCO1>>C=NCNC(=O)C=C=C(C)O  42.1  -24.1
CC(O)=C=C=C1NCNCO1>>C=NCOC(N)=C=C=C(C)O  62.0  13.4